Easiest reactions found, calculated (gas phase, no zero-point energy; relative to the pair in contact; products in contact; machine-learned potential)

Reactant: C#CCCC(=O)OC(C)=O.[C-]#N
Product: C#CCCC(=O)[O-].CC(=O)C#N
Barrier: 0.47 ± 0.04 eV
Reaction energy: -0.21 ± 0.04 eV

Reactant: C#CCCC(=O)OC(C)=O.[C-]#N
Product: C#CC/C=C(\[O-])OC(C)=O.C#N
Barrier: 0.70 ± 0.04 eV
Reaction energy: +0.24 ± 0.04 eV

Reactant: C#CCCC(=O)OC(C)=O.[C-]#N
Product: C#CCCC(=O)OC(=C)[O-].C#N
Barrier: 0.80 ± 0.04 eV
Reaction energy: +0.24 ± 0.04 eV

Reactant: C#CCCC(=O)OC(C)=O.[C-]#N
Product: CC(=O)OC(=O)CC/[C-]=C\C#N
Barrier: 1.04 ± 0.04 eV
Reaction energy: -0.01 ± 0.04 eV


Reactant: C=C[O-].CC(=O)OC(=O)CC1CC1
Product: C=C([O-])OC(=O)CC1CC1.C=CO
Barrier: 0.28 ± 0.02 eV
Reaction energy: +0.06 ± 0.02 eV

Reactant: C=C[O-].CC(=O)OC(=O)CC1CC1
Product: C=CO.CC(=O)O/C([O-])=C/C1CC1
Barrier: 0.43 ± 0.02 eV
Reaction energy: +0.24 ± 0.02 eV

Reactant: C=C[O-].CC(=O)OC(=O)CC1CC1
Product: C=COCCC(CC(=O)[O-])C(C)=O
Barrier: 3.33 ± 0.09 eV
Reaction energy: -1.13 ± 0.02 eV

Reactant: C=C[O-].CC(=O)OC(=O)CC1CC1
Product: C=C([O-])OC(C)=O.C=COC1CC1
Barrier: 3.84 ± 0.02 eV
Reaction energy: +0.82 ± 0.02 eV


Reactant: C=[O+]C.NC(=O)CF
Product: C=O.C[NH2+]C(=O)CF
Barrier: 0.89 ± 0.03 eV
Reaction energy: -0.30 ± 0.03 eV

Reactant: C=[O+]C.NC(=O)CF
Product: COCF.[NH2+]=C1CO1
Barrier: 1.01 ± 0.02 eV
Reaction energy: +0.46 ± 0.02 eV


Reactant: CC(=O)OC(=O)CC#N.O=[N+]=O
Product: CC(=O)OC(=O)Cc1n[o+]no1
Barrier: 1.77 ± 0.04 eV
Reaction energy: +0.58 ± 0.04 eV